[1,5] hydrogen shift: 5 computed examples (gas phase, electronic energies; closed-shell steps only; from a machine-learned potential)

barrier, reaction energy in kcal/mol
NOC(O)=C=C(CO)N=S | NOC([O-])=C=C(CO)[NH+]=S | 16.1 ± 2.1 | -6.2 ± 2.1
CC(/C=C/C(N)=O)=N/O | C/C(=C/CC(N)=O)N=O | 38.7 ± 0.6 | +15.1 ± 0.6
CC#C/N=C\C(C)SC | CC=C=N/C=C(/C)SC | 50.0 ± 0.7 | -9.9 ± 0.6
ON[C@H]1C=N[C@H]1Br | [O-]N[C@H]1C=[NH+][C@H]1Br | 51.1 ± 0.5 | +40.0 ± 2.1
CN[SiH](O)CCC(=N)CS | CN[Si-](O)CCC(=[NH2+])CS | 64.4 ± 2.1 | +56.8 ± 2.1